Calculated start, saddle point and product (gas phase, no zero-point energy; machine-learned potential, ±3 kJ/mol)

CCC(C)(C)C(=O)CC=N → C#N.C=C(O)C(C)(C)CC (loss of hydrogen cyanide)

25
reactant, positions in Å
C -0.426 1.965 -0.934
C -1.144 0.893 -0.124
C -0.662 -0.547 -0.378
C -0.776 -0.916 -1.852
C -1.521 -1.511 0.449
C 0.790 -0.674 0.068
O 1.679 -0.973 -0.703
C 1.138 -0.386 1.515
C 2.016 0.850 1.656
N 2.906 1.260 0.853
H -0.591 1.835 -2.001
H 0.649 1.954 -0.756
H -0.793 2.954 -0.662
H -2.214 0.917 -0.347
H -1.053 1.119 0.942
H -0.528 -1.964 -2.005
H -0.100 -0.330 -2.468
H -1.800 -0.748 -2.190
H -2.545 -1.489 0.074
H -1.156 -2.535 0.367
H -1.551 -1.238 1.503
H 0.256 -0.270 2.139
H 1.703 -1.242 1.892
H 1.853 1.424 2.567
H 2.970 0.635 0.046

25
transition state, 166 kJ/mol above the reactant
C -0.396 1.993 -0.905
C -1.138 0.930 -0.107
C -0.660 -0.522 -0.323
C -0.694 -0.890 -1.805
C -1.602 -1.456 0.441
C 0.753 -0.674 0.214
O 1.738 -0.654 -0.629
C 1.071 -0.624 1.571
C 2.149 1.007 1.534
N 2.871 1.157 0.589
H -0.548 1.862 -1.976
H 0.674 1.973 -0.713
H -0.764 2.983 -0.640
H -2.201 0.957 -0.363
H -1.074 1.157 0.961
H -0.441 -1.941 -1.944
H 0.010 -0.300 -2.385
H -1.699 -0.725 -2.193
H -2.598 -1.405 0.001
H -1.258 -2.490 0.387
H -1.688 -1.179 1.491
H 0.271 -0.555 2.295
H 1.942 -1.174 1.895
H 1.923 1.466 2.483
H 2.459 0.084 -0.232

25
product, +64 kJ/mol relative to the reactant
C -0.461 1.987 -0.922
C -1.256 0.924 -0.176
C -0.768 -0.535 -0.293
C -0.861 -1.016 -1.745
C -1.699 -1.397 0.557
C 0.662 -0.654 0.187
O 1.552 -0.243 -0.762
C 1.050 -1.094 1.391
C 2.952 1.723 1.694
N 3.650 1.246 0.910
H -0.391 1.766 -1.985
H 0.554 2.070 -0.541
H -0.947 2.956 -0.815
H -2.291 0.939 -0.531
H -1.291 1.179 0.887
H -0.573 -2.066 -1.816
H -0.215 -0.447 -2.406
H -1.891 -0.920 -2.091
H -2.711 -1.337 0.155
H -1.387 -2.440 0.548
H -1.734 -1.055 1.590
H 0.332 -1.428 2.120
H 2.098 -1.154 1.646
H 2.298 2.155 2.416
H 2.428 -0.176 -0.368

Bond lengths, start to saddle to product (Å; atoms in order): C8-C9 1.52, 1.96, 3.41; N10-H25 1.02, 1.41, 2.27; O7-H25 2.19, 1.11, 0.96


CO/C(=C/O)C(=O)Cl → CO/C(C=O)=C(/O)Cl ([1,5] hydrogen shift)

13
reactant, positions in Å
C -0.011 -1.460 1.333
O -0.840 -0.935 0.298
C -0.290 0.131 -0.355
C 0.341 -0.064 -1.539
O 0.862 0.880 -2.312
C -0.453 1.486 0.138
O -0.025 2.472 -0.415
Cl -1.362 1.641 1.636
H -0.556 -2.289 1.770
H 0.184 -0.707 2.096
H 0.933 -1.816 0.918
H 0.440 -1.065 -1.936
H 0.710 1.736 -1.865

13
transition state, 39 kJ/mol above the reactant
C -0.010 -1.501 1.309
O -0.848 -0.967 0.285
C -0.300 0.108 -0.354
C 0.377 -0.049 -1.576
O 0.846 0.929 -2.226
C -0.443 1.418 0.088
O 0.031 2.406 -0.561
Cl -1.289 1.755 1.543
H -0.547 -2.341 1.738
H 0.182 -0.754 2.079
H 0.937 -1.844 0.889
H 0.489 -1.055 -1.983
H 0.507 1.903 -1.466

13
product, +32 kJ/mol relative to the reactant
C -0.006 -1.494 1.300
O -0.847 -0.955 0.281
C -0.298 0.120 -0.361
C 0.393 -0.097 -1.606
O 0.879 0.808 -2.289
C -0.446 1.400 0.086
O 0.022 2.450 -0.546
Cl -1.282 1.749 1.530
H -0.540 -2.336 1.727
H 0.188 -0.749 2.072
H 0.942 -1.836 0.878
H 0.458 -1.141 -1.939
H 0.468 2.090 -1.366

Bond lengths, start to saddle to product (Å; atoms in order): O5-H13 0.98, 1.28, 1.63; O7-H13 1.78, 1.14, 1.00